Computed activation energies (electronic energies, gas phase; closed-shell steps only; from a machine-learned potential)

reactant: CN(S)SCC(C)(O)Br
product: Br.CC(=O)CSN(C)S
barrier: 30.8 ± 0.6 kcal/mol

reactant: CN(S)SCC(C)(O)Br
product: Br.C/C(O)=C/SN(C)S
barrier: 32.9 ± 0.7 kcal/mol

reactant: CN(S)SCC(C)(O)Br
product: CN([S-])[SH+]CC(C)(O)Br
barrier: 39.9 ± 0.6 kcal/mol

reactant: CN(S)SCC(C)(O)Br
product: C[C@H](O)[C@@H](Br)SN(C)S
barrier: 56.2 ± 0.6 kcal/mol

reactant: CN(S)SCC(C)(O)Br
product: C=C(Br)CSN(C)S.O
barrier: 83.1 ± 0.6 kcal/mol

---

reactant: C#CC#C/N=N\C
product: C#CC=C=NN=C
barrier: 46.0 ± 0.5 kcal/mol

reactant: C#CC#C/N=N\C
product: C#C/C=C1/CN=N1
barrier: 86.7 ± 0.5 kcal/mol

---

reactant: COCSNC(=O)C#C[SiH2]O
product: COC=S.N=C(O)C#C[SiH2]O
barrier: 52.0 ± 0.8 kcal/mol

reactant: COCSNC(=O)C#C[SiH2]O
product: COCSNC(O)=C=C=[SiH]O
barrier: 64.5 ± 0.8 kcal/mol

reactant: COCSNC(=O)C#C[SiH2]O
product: COCSNC(=O)/C=C1/O[SiH2]1
barrier: 76.6 ± 0.8 kcal/mol

---

reactant: C=N[C@H](P)[C@@H](N)CC
product: C/N=C/P.CCC=N
barrier: 51.3 ± 0.6 kcal/mol

reactant: C=N[C@H](P)[C@@H](N)CC
product: CC[C@@H]1NCN[C@@H]1P
barrier: 54.8 ± 0.6 kcal/mol

reactant: C=N[C@H](P)[C@@H](N)CC
product: C/C=C\N.C/N=C/P
barrier: 56.3 ± 0.6 kcal/mol

reactant: C=N[C@H](P)[C@@H](N)CC
product: CC[C@H](N)[C@H]1PN1C
barrier: 57.7 ± 2.1 kcal/mol

reactant: C=N[C@H](P)[C@@H](N)CC
product: C=NC(P)/C=C/C.N
barrier: 70.9 ± 0.6 kcal/mol

---

reactant: O=C(S)C(=O)C#CO
product: OC1=C=C(O)C(=S)O1
barrier: 23.1 ± 0.6 kcal/mol

reactant: O=C(S)C(=O)C#CO
product: O=C(C#CO)C(O)=S
barrier: 36.0 ± 0.6 kcal/mol

reactant: O=C(S)C(=O)C#CO
product: O=C=C=C(O)C(=O)S
barrier: 38.4 ± 0.6 kcal/mol

reactant: O=C(S)C(=O)C#CO
product: O=C=CC(=O)C(=O)S
barrier: 62.2 ± 0.6 kcal/mol

reactant: O=C(S)C(=O)C#CO
product: O=C(O)C#CC(=O)S
barrier: 67.9 ± 0.6 kcal/mol

---

reactant: O=C=C=C1C(=O)N2CC12
product: O=C=CC(=C=O)C1C=N1
barrier: 57.5 ± 2.1 kcal/mol